Computed reactions, easiest found (gas phase, electronic energies; relative to separate molecules; closed-shell steps only; ±4 kJ/mol)

reaction, barrier, reaction energy (kJ/mol)
CSC(=O)Cc1cccs1.FB(F)F -> CSC1([OH+][B-](F)(F)F)CC2=C1C=CS2 | 325 | +118